Computed reactions, easiest found (gas phase, no zero-point energy; products apart; ±0.5 kcal/mol)

COC1(S)C=C1C

| product | barrier (kcal/mol) | reaction energy (kcal/mol) |
|---|---|---|
| CC1=CC1=S.CO | 35 | 6 |
| C/C=C/C(=S)OC | 38 | -45 |
| COC1=C(C)C1S | 41 | 2 |
| C=O.CC1=C(S)C1 | 48 | 13 |
| C=C1C=C1OC.S | 48 | 29 |
| C=O.CC1C=C1S | 48 | 16 |
| C=C1C=C1S.CO | 62 | 25 |

---

CCCC(O)(O)C#N

| product | barrier (kcal/mol) | reaction energy (kcal/mol) |
|---|---|---|
| CCCC(=O)O.[C-]#[NH+] | 46 | 12 |
| CCCC(=O)C#N.O | 46 | 9 |
| CC/C=C(\O)C#N.O | 73 | 15 |
| N=C1CCCC1(O)O | 93 | -6 |